Computed reactions, easiest found (electronic energies, gas phase; reactants and products apart; closed-shell steps only)

product, barrier, reaction energy (kJ/mol)

CSC1=C(C)NO1.NCC(F)[SiH3]
CSC1O[NH+]([SiH2]C(F)CN)[C-]1C	185 ± 4	59 ± 4  (addition)

* * *

C#CSC/C(N)=C\C
C=C(N)C(C)C=C=S	79 ± 2	-65 ± 2  ([3,3] sigmatropic shift)
C=C=[S+]C/C([NH-])=C\C	231 ± 9	194 ± 9  ([1,6] hydrogen shift)

* * *

C[C@](N)(NP)[C@@](N)(O)F
CC(N)(NP)C(=N)O.F	112 ± 3	59 ± 3  (loss of hydrogen fluoride)
CC(N)(NP)C(N)=O.F	121 ± 3	-7 ± 3  (loss of hydrogen fluoride)
CC(N)(NP)C(=O)F.N	186 ± 3	38 ± 3  (loss of ammonia)
C/C(=N\P)C(N)(O)F.N	203 ± 3	62 ± 3  (loss of ammonia)
CC(=N)C(N)(O)F.NP	239 ± 3	68 ± 3
CC(N)(NP)C(=N)F.O	267 ± 3	80 ± 3  (loss of water)

* * *

C[C@H]1C[C@H]1[C@@](C)(F)C#N
C=C(C#N)[C@@H]1C[C@@H]1C.F	260 ± 3	42 ± 3  (loss of hydrogen fluoride)
C/C(C#N)=C1/CC1C.F	287 ± 3	69 ± 3  (loss of hydrogen fluoride)
C/C(C#N)=C/C(C)CF	299 ± 3	-48 ± 3
C=C(CC)C(C)(F)C#N	316 ± 9	-25 ± 3
C/C=C(/C)C(C)(F)C#N	317 ± 3	-24 ± 3

* * *

NC1CCOC([SiH3])=N1
[C-]#[N+]C(N)CCO[SiH3]	149 ± 2	-17 ± 2
C=C.N/C=N/C(=O)[SiH3]	197 ± 2	81 ± 2  (retro-[4+2] cycloaddition)
N=CCCOC(=N)[SiH3]	245 ± 2	51 ± 2
[NH3+]C1[CH-]COC([SiH3])=N1	292 ± 2	281 ± 2  ([1,3] hydrogen shift)
N.[SiH2]=C1N=CCCO1	299 ± 2	172 ± 2  (loss of ammonia)
C=CC(N)NC(=O)[SiH3]	319 ± 2	5 ± 2
C=CC(N)/N=C(\O)[SiH3]	338 ± 2	46 ± 2

* * *

C=C1SNCCC1(C)C
CC(=S)C(C)(C)CC=N	211 ± 3	11 ± 3
CC1(C)CCN2SC21C	342 ± 3	1 ± 3
CC1(C)CC(N)CC1=S	351 ± 3	-55 ± 3
C=NSC(=C)C(C)(C)C	453 ± 3	67 ± 3

* * *

C/C(=C(/N)O)N1OCCS1
C/C(=N\SCCO)C(=N)O	41 ± 3	-186 ± 3
C/C(=N\SCCO)C(N)=O	81 ± 3	-255 ± 3
CC1=NSCCOC1(N)O	101 ± 3	-172 ± 3  ([1,3] shift of a group)
C/C(=N/SCC=O)C(N)O	109 ± 3	-157 ± 3
C/C(=N/OCCS)C(=N)O	123 ± 3	-73 ± 3
C/C(=C(/[NH3+])[O-])N1OCCS1	160 ± 3	75 ± 3  ([1,3] hydrogen shift)

* * *

O=C(O)CC1=CC1.[CH2-][S+](C)C
C[S+](C)CC1(CC(=O)O)[CH-]C1	58 ± 3	-38 ± 3  (addition)

* * *

B1CC2=NNC1C2
C=C1C[BH-]=C[NH+]=N1	46 ± 2	-202 ± 2
BCc1cc[nH]n1	97 ± 2	-284 ± 2

* * *

CC1=CC(=N)C(C)(C=O)CC1
CC1=CC(N)=C(C)CC1.[C-]#[O+]	219 ± 3	28 ± 3  (loss of carbon monoxide)
CC1=C=C(N)C(C)(C=O)CC1	299 ± 3	177 ± 3  ([1,3] hydrogen shift)
CC1=C[C@]2(N)C[C@]2(C=O)CC1	364 ± 9	63 ± 3
C/C(=C/C#N)CCC(C)C=O	400 ± 4	32 ± 3
C=C(C)CCC(C)(C#N)C=O	444 ± 9	54 ± 3

* * *

BrCC1=CCO1.CC(=O)C(C)=O
C=C(OC1(CBr)CCO1)C(C)=O	116 ± 4	-73 ± 4  (addition)
CC(=O)[C@](C)(O)[C@@]1(CBr)C=CO1	148 ± 4	-72 ± 4  (addition)
CC(=O)[C@H](C)O[C@@]1(CBr)C=CO1	179 ± 4	-45 ± 4  (addition)
CC(=O)[C@H](C)O[C@H]1CO/C1=C\Br	187 ± 4	-29 ± 4  (addition)

* * *

CN1C(=O)C1(F)Br
C/N=C(\F)C(=O)Br	108 ± 2	-109 ± 2
C/N=C(/F)Br.[C-]#[O+]	123 ± 2	-87 ± 2  (retro-[2+1] cycloaddition)
C/N=C1\OC1(F)Br	150 ± 2	40 ± 2  ([1,3] shift of a group)